Calculated reactions, lowest barriers found (electronic energies, gas phase; reactants and products apart; closed-shell steps only)

**CP(C)CC(O)(C[N+](=O)[O-])OP(=O)([O-])O**

| product | barrier (kcal/mol) | reaction energy (kcal/mol) |
|---|---|---|
| CP(C)CC(O)(CON=O)OP(=O)([O-])O | 70 ± 1 | 7 ± 1 |

**C[C@@H]1CC[C@@H](C)C1Cl**

| product | barrier (kcal/mol) | reaction energy (kcal/mol) |
|---|---|---|
| CC1=CC(C)CC1.Cl | 48 ± 1 | 15 ± 1 |
| C[C@H]1[C@H](C)CC[C@@H]1Cl | 68 ± 1 | -1 ± 1 |

**C#C/C=C\C=C/N**

| product | barrier (kcal/mol) | reaction energy (kcal/mol) |
|---|---|---|
| C#CC/C=C\C=N | 35 ± 1 | 6 ± 1 |

**C=COC(C)(NN)C(=C)C**

| product | barrier (kcal/mol) | reaction energy (kcal/mol) |
|---|---|---|
| C/C(CCC=O)=C(\C)NN | 24 ± 1 | -12 ± 1 |
| C=C(C)/C(C)=N\N.CC=O | 31 ± 1 | -2 ± 1 |
| C=COC(C)=C(C)C.N=N | 56 ± 1 | 20 ± 1 |

**CC1=CC(=O)S1.[C-]#[N+]/C(C)=C/Cl**

| product | barrier (kcal/mol) | reaction energy (kcal/mol) |
|---|---|---|
| CC(=S)C1[C]N(/C(C)=C/Cl)C1=O | 38 ± 1 | 10 ± 1 |
| [CH]N(/C(C)=C/Cl)C1C(=C)SC1=O | 39 ± 1 | 23 ± 1 |
| [C-]#[N+][C@@]1(C)C(=O)[C@H](C(C)=S)[C@@H]1Cl | 45 ± 1 | -13 ± 1 |

**C[C@@H](O)[C@H](C#CN)CN**

| product | barrier (kcal/mol) | reaction energy (kcal/mol) |
|---|---|---|
| CC=O.NC=C=CCN | 48 ± 1 | 15 ± 1 |
| C=N.CC(O)C=C=CN | 49 ± 1 | 22 ± 1 |
| C=C(C#CN)C(C)O.N | 65 ± 1 | 13 ± 1 |
| C/C=C(/C#CN)CN.O | 71 ± 1 | 13 ± 1 |
| C[C@@H](O)[C@@H]1C=C(N)NC1 | 71 ± 2 | -34 ± 1 |
| C[C@H]1OC(N)=C[C@@H]1CN | 75 ± 1 | -32 ± 1 |
| C[C@H]1O/C(=C/N)[C@@H]1CN | 77 ± 1 | -8 ± 1 |

**O/C(=C/CCl)C1CC1**

| product | barrier (kcal/mol) | reaction energy (kcal/mol) |
|---|---|---|
| CCC1O/C1=C/CCl | 62 ± 1 | 13 ± 1 |
| CC/C=C(O)/C=C/Cl | 68 ± 1 | -9 ± 1 |
| CC/C=C(O)/C=C\Cl | 70 ± 1 | -6 ± 1 |

**C[C@@]12B[C@@H]1N2.OCC1CO1**

| product | barrier (kcal/mol) | reaction energy (kcal/mol) |
|---|---|---|
| CC1=[NH+]C1[BH-]1COC1CO | 23 ± 1 | 1 ± 1 |
| CC12[NH+]=C[BH-]1CC(CO)O2 | 43 ± 2 | -66 ± 1 |